Computed reactant, transition state and product (electronic energies, gas phase; ±0.5 kcal/mol)

C=[N+]([O-])[O-].N=CN → C[N+](=O)[O-].N=C[NH-] (hydrogen transfer between molecules)

13
reactant, positions in Å
C 0.374 0.296 2.109
N 0.656 0.352 3.369
N 1.210 0.334 1.054
H -0.666 0.218 1.805
H 1.669 0.423 3.483
H 0.868 0.190 0.093
H 2.199 0.334 1.222
C -1.329 -0.544 -2.830
N -0.735 -0.237 -1.691
O -1.400 -0.078 -0.611
O 0.552 -0.092 -1.651
H -2.398 -0.656 -2.813
H -0.705 -0.666 -3.695

13
transition state, 18 kcal/mol above the reactant
C -0.221 -1.378 1.517
N -0.007 -1.989 2.650
N 0.576 -0.663 0.717
H -1.241 -1.462 1.131
H 0.970 -1.843 2.914
H 0.119 -0.045 -0.399
H 1.519 -0.559 1.077
C -0.357 0.508 -1.524
N -0.035 1.899 -1.477
O -0.847 2.687 -0.977
O 1.084 2.263 -1.864
H -1.434 0.398 -1.559
H 0.167 0.059 -2.360

13
product, 14 kcal/mol relative to the reactant
C -0.172 -1.542 1.653
N 0.027 -2.163 2.799
N 0.616 -0.824 0.853
H -1.198 -1.636 1.278
H 1.005 -2.013 3.065
H 0.039 0.174 -0.648
H 1.547 -0.782 1.272
C -0.362 0.624 -1.592
N -0.054 2.066 -1.592
O -0.893 2.838 -1.146
O 1.043 2.418 -2.013
H -1.440 0.525 -1.633
H 0.135 0.191 -2.452

Changing bonds at start, saddle and product (Å; atoms numbered as listed): N3–H6 1.03, 1.36, 1.89; H6–C8 3.73, 1.34, 1.12